Easiest reactions found, calculated (gas phase, electronic energies; reactants and products apart; closed-shell steps only)

From Cl[C@]12NCN(S1)[C@@H](Br)O2

| product | reaction energy (kcal/mol) | barrier (kcal/mol) | kind |
|---|---|---|---|
| [O-]C(Br)N1C[NH+]=C(Cl)S1 | 19.8 ± 0.6 | 24.1 ± 0.7 | ring opening |
| BrC1OC2=NCN1S2.Cl | 83.3 ± 2.1 | 89.3 ± 2.1 | loss of hydrogen chloride |

From OC=C=C1C=CCC1

| product | reaction energy (kcal/mol) | barrier (kcal/mol) | kind |
|---|---|---|---|
| O=C/C=C1/C=CCC1 | -26.6 ± 0.3 | 44.9 ± 0.3 | [1,3] hydrogen shift |
| O=CC1=C2CCCC12 | 25.6 ± 0.3 | 65.4 ± 0.3 |  |
| C/C=C\C=C=C=CO | 21.5 ± 0.3 | 89.5 ± 2.0 |  |
| C#CC1=C=CCC1.O | 74.1 ± 2.0 | 94.3 ± 2.0 | loss of water |

From C[C@H]1[C@@H](F)[C@@]12CC=NC2

| product | reaction energy (kcal/mol) | barrier (kcal/mol) | kind |
|---|---|---|---|
| C/C=C\C1(F)CC=NC1 | -9.5 ± 0.6 | 57.5 ± 2.1 |  |

From C[C@H]1C[C@H](N)[C@@H]1C=N

| product | reaction energy (kcal/mol) | barrier (kcal/mol) | kind |
|---|---|---|---|
| CC(/C=C/N)CC=N | -5.4 ± 0.6 | 36.8 ± 0.6 |  |
| CC(/C=C\N)/C=C/N | -4.5 ± 0.6 | 42.5 ± 0.6 |  |
| CC(/C=C/[NH-])CC=[NH2+] | 48.1 ± 2.1 | 49.1 ± 2.1 | ring opening |
| CC(CC=N)CC=N | -7.0 ± 0.6 | 85.6 ± 0.6 |  |
| CC(C)C(C=N)C=N | -6.8 ± 0.6 | 90.1 ± 0.6 |  |
| C#N.C[C@@H]1C[C@@H](N)C1 | 10.2 ± 0.6 | 103.7 ± 2.1 | loss of hydrogen cyanide |

From [BH3-]OC=[OH+]

| product | reaction energy (kcal/mol) | barrier (kcal/mol) | kind |
|---|---|---|---|
| BOCO | -20.8 ± 0.3 | 18.6 ± 0.3 | [1,3] hydrogen shift |
| B.O=C=O.[H][H] | 22.2 ± 0.3 | 88.4 ± 0.3 |  |

From N[C@H](O)[C@H](P)C[C@@](N)(F)P

| product | reaction energy (kcal/mol) | barrier (kcal/mol) | kind |
|---|---|---|---|
| F.N=C(P)C[C@@H](P)[C@H](N)O | 10.2 ± 0.7 | 32.2 ± 0.7 | loss of hydrogen fluoride |
| F.NC(=P)C[C@@H](P)[C@H](N)O | 6.6 ± 0.7 | 35.8 ± 0.7 | loss of hydrogen fluoride |
| N.N[C@](F)(P)C[C@@H](P)C=O | 8.8 ± 0.7 | 43.6 ± 0.7 | loss of ammonia |
| N=C[C@H](P)C[C@@](N)(F)P.O | 9.0 ± 0.7 | 48.9 ± 0.7 | loss of water |
| N=C(F)C[C@@H](P)[C@H](N)O.P | 11.7 ± 0.7 | 62.5 ± 0.7 |  |
| NC(F)(P)CCP.NC=O | 1.9 ± 0.7 | 78.0 ± 0.7 |  |

From N/C=C(/S)CO.SN1C=C1

| product | reaction energy (kcal/mol) | barrier (kcal/mol) | kind |
|---|---|---|---|
| N[C@H](C(=S)CO)[C@@H]1CN1S | -65.3 ± 0.7 | 2.4 ± 0.7 | addition |
| N=C[C@](S)(CO)[C@@H]1CN1S | -66.3 ± 0.7 | 8.2 ± 0.7 | addition |
| N[C@H](/C(S)=C/O)[C@H]1CN1S | -65.3 ± 0.7 | 18.3 ± 0.7 | addition |

From B/C(=C\C)CC(C)(C)C

| product | reaction energy (kcal/mol) | barrier (kcal/mol) | kind |
|---|---|---|---|
| BCC(C)(C)C/C=C/C | 5.0 ± 0.6 | 46.8 ± 0.7 |  |
| C[C@H]1B[C@H]1CC(C)(C)C | 17.4 ± 0.6 | 46.8 ± 0.6 |  |
| C/C=C/BCC(C)(C)C | -10.8 ± 0.6 | 47.4 ± 0.6 |  |